Calculated reactions, lowest barriers found (gas phase, electronic energies; relative to the pair in contact; products in contact)

C=C=CS(C)(=O)=O.[Br-]

| product | barrier (kJ/mol) | reaction energy (kJ/mol) | kind |
|---|---|---|---|
| C=C(Br)C=S(C)(=O)[O-] | 59 ± 3 | 51 ± 3 | addition |
| C#CCBr.CS(=O)[O-] | 194 ± 3 | 127 ± 4 |  |
| C=C=CBr.CS(=O)[O-] | 220 ± 3 | 149 ± 4 | substitution at carbon |


C=C=Cc1ccncc1.C[S-]

| product | barrier (kJ/mol) | reaction energy (kJ/mol) | kind |
|---|---|---|---|
| C=C(C=C1C=C[N-]C=C1)SC | 23 ± 3 | -89 ± 3 | addition |
| CS.[CH-]=C=Cc1ccncc1 | 38 ± 3 | 18 ± 3 | hydrogen transfer between molecules |


C=C=Cc1ccc(Cl)cc1.[Br-]

| product | barrier (kJ/mol) | reaction energy (kJ/mol) | kind |
|---|---|---|---|
| C=C(Br)[CH-]c1ccc(Cl)cc1 | 75 ± 3 | 70 ± 3 | addition |
| C=C=Cc1ccc(Br)cc1.[Cl-] | 162 ± 3 | 12 ± 3 | substitution at carbon |
| C#C/C=C\C(C=C=C)=C\Br.[Cl-] | 458 ± 4 | 299 ± 3 |  |


C=C=CCO.[CH2-]C#N

| product | barrier (kJ/mol) | reaction energy (kJ/mol) | kind |
|---|---|---|---|
| [CH2-]/C(=C/CO)CC#N | 53 ± 2 | -80 ± 2 | addition |
| CC#N.[CH-]=C=CCO | 69 ± 2 | 16 ± 2 | hydrogen transfer between molecules |
| C=[C-]C(CO)CC#N | 71 ± 2 | -30 ± 2 | addition |
| C=[C-]/C=C/O.CC#N | 126 ± 2 | 70 ± 2 | hydrogen transfer between molecules |


C=C=Cc1ccncc1.C[O-]

| product | barrier (kJ/mol) | reaction energy (kJ/mol) | kind |
|---|---|---|---|
| C=C=CC1=C=C[N-]C=C1.CO | 37 ± 3 | 35 ± 3 | hydrogen transfer between molecules |


C=C=CSC.[Cl-]

| product | barrier (kJ/mol) | reaction energy (kJ/mol) | kind |
|---|---|---|---|
| [CH2-]/C(Cl)=C\SC | 96 ± 2 | 74 ± 2 | addition |
| [CH2-]/C(Cl)=C/SC | 103 ± 2 | 87 ± 2 | addition |
| C=C=C[S-].CCl | 125 ± 2 | 80 ± 2 | substitution at carbon |
| CC#CSC.[Cl-] | 167 ± 2 | -3 ± 2 | hydrogen shift, carried by another molecule |
| C#CCCl.C[S-] | 187 ± 2 | 145 ± 2 |  |
| C=C=CCl.C[S-] | 223 ± 2 | 144 ± 2 | substitution at carbon |